Lowest calculated barriers found (electronic energies, gas phase; relative to the pair in contact; ±4 kJ/mol)

reaction, barrier, reaction energy (kJ/mol)
C=[N+]([O-])[O-].O=C(Cc1ccncc1)OO>>O=[N+]([O-])CC([O-])(Cc1ccncc1)OO  89  -3
C=[N+]([O-])[O-].O=C(Cc1ccncc1)OO>>O=C(CC1=CC=[N+]=CC1CN([O-])[O-])OO  121  107